Isomers, calculated energies in kcal/mol (gas phase, electronic energies; best shapes found; ±0.6 kcal/mol)

isomer,energy
C/C=C1\OC(=O)[C@@H]2CC[C@H]12,0.0
C=C/C(O)=C/CCC=C=O,24.7
C/C=C(\O)C1CCC1=C=O,33.8

---

isomer,energy
CNC(=S)C(C)(O)CBr,0.0
C/N=C(/S)C(C)(O)CBr,23.6
CN[C@@]1(S)O[C@]1(C)CBr,34.4

---

isomer,energy
CN/C=C(/CN)SN,0.0
CN1CC1(CN)SN,14.5
[CH2-]/[N+](C)=C(\CN)SN,31.0

---

isomer,energy
C[C@@H]1N=CC[C@]1(O)C#N,0.0
C/C=N\C(C)C(=O)C#N,13.6
CC/N=C\CC(=O)C#N,17.4

---

isomer,energy
CC1=N[C@@H]2C[C@@H]2C1,0.0
C[C@]12C[C@H](C=N1)C2,15.8
C=C1CC(C=N)C1,19.2

---

isomer,energy
CC[C@@H]1C[C@@H](N)[C]N1C,0.0
CCC(C)N(C)C#CN,8.3
CCC(C)N(C)[C]C=N,14.4

---

isomer,energy
OC1NCN(O)[SiH2]1,0.0
NCN(O)[SiH2]C=O,5.9
C=NC(O)[SiH2]NO,6.0

---

isomer,energy
NC(=C=S)CC=O,0.0
[CH2-]/C(N)=C1\C2O[S+]12,18.0
CC1OSC1=C=N,30.8
NC1=C2SOC2C1,51.0

---

isomer,energy
C=C1CC(=O)OB1CC,0.0
C=C1BC(C)OC(=O)C1,48.7
C=CBC(=C)CC(=O)O,50.6
C=C1BC(C)OC(O)=C1,60.1
C=C(BC(C)=O)CC=O,67.5
C=C(BC(C)O)C=C=O,77.2

---

isomer,energy
CC1CCC(C(=O)Cl)=N1,0.0
CC1=N/C(=C(/O)Cl)CC1,11.1
C=C(N=C(C)C)C(=O)Cl,13.9
C/C=C(\N=C\C)C(=O)Cl,14.8
CC1=[NH+]/C(=C(/[O-])Cl)CC1,14.9